Loss of ethane: 9 computed examples (gas phase, no zero-point energy; products apart; closed-shell steps only)

(barrier, reaction energy; kcal/mol)
C=C[SiH](O)N(CC)CSC | C=C/[Si](O)=N/CSC.CC | 97.8 ± 0.8 | 33.5 ± 0.7
CCC(C)(CC)C(C)(C)O | C=C(CC)C(C)(C)O.CC | 111.3 ± 0.4 | 17.6 ± 0.4
CCNC(CC)CS | CC.CC/N=C/CS | 103.8 ± 0.6 | 15.2 ± 0.6
CCC(=O)C(C)(CO)CS | CC.CC1(CS)COC1=O | 84.7 ± 0.7 | 12.2 ± 0.7
CC[C@@](C)(O)[C@H]1CCS1 | CC.CC(=O)C1CCS1 | 90.0 ± 0.6 | 12.2 ± 0.6
CCOCSC(C)(O)CC | CC.CCOCSC(C)=O | 93.8 ± 0.7 | 6.2 ± 0.7
CCC1(O)CCCC1=C=O | CC.O=C=C1CCCC1=O | 84.4 ± 2.0 | 4.1 ± 0.4
CCNC(CC)CS | CC.CC/N=C\CS | 108.2 ± 0.6 | 19.7 ± 0.6
CC[C@@](O)(P)/N=C/[C@@H](C)O | CC.CC(O)/C=N/C(=O)P | 85.4 ± 0.7 | 8.8 ± 0.7